Loss of water, calculated (gas phase, electronic energies; products apart; closed-shell steps only; from a machine-learned potential, ±0.6 kcal/mol)

barrier, reaction energy in kcal/mol
CCC(O)/C=C\N → CC/C=C\C=N.O: 43, 12
CCB(C)C(C)NO → CCB(C)C(C)=N.O: 51, -26
C[C@@](N)(O)SC[C@H](N)[SiH3] → C=C(N)SCC(N)[SiH3].O: 63, 17
CC(O)/C=C\C(=O)O → C/C(O)=C\C=C=O.O: 67, 32
CCC(O)/C=C/CO → C/C=C/C=C/CO.O: 71, 8
CC#CC(O)/C=C\P(C)C → C=C=C=C/C=C\P(C)C.O: 72, 15
Nc1ccc(C(O)/C=C\C(F)F)cc1 → Nc1ccc(C=C=CC(F)F)cc1.O: 74, 19
C[Si](C)(C)C(O)/C=C\C(N)=O → C[Si](C)(C)C=C=CC(N)=O.O: 76, 15
CCC(O)(CC)N=O → C/C=C(\CC)N=O.O: 77, 14
C=CC(O)OC → C=C=COC.O: 79, 30
CP(C)/C=C/C(O)CF → CP(C)C=C=CCF.O: 79, 22
C=CC(O)C1CCC1 → C=C=CC1CCC1.O: 80, 24
C=CC(O)O → C=C=CO.O: 80, 32
C=CC(O)Br → C=C=CBr.O: 84, 28
CN(C)/C=C/C(O)S(C)=O → CN(C)C=C=CS(C)=O.O: 89, 32